Calculated relative energies of isomers, kJ/mol (gas phase, electronic energies; best shapes found; from a machine-learned potential, ±2 kJ/mol)

C=C([C@H](C)N)[C@@H](F)Cl  0
CC(N)/C(=C/F)CCl  0
C[C@@H]1N[C@]1(C)[C@@H](F)Cl  22
C[C@H](N)[C@]1(Cl)C[C@H]1F  42

CCNSC(O)=S  0
O=C(S)CCNS  17
OC1(S)CCNS1  19
OC(=S)CCNS  26